Calculated reactions, lowest barriers found (gas phase, no zero-point energy; products apart; ±0.03 eV)

OC(Br)/C=C/C(F)(F)F

| product | barrier (eV) | reaction energy (eV) | kind |
|---|---|---|---|
| Br.O=C/C=C/C(F)(F)F | 1.30 | 0.49 | loss of hydrogen bromide |
| O/C=C/C(Br)C(F)(F)F | 1.70 | 0.00 | [1,3] shift of a group |
| O=CC(Br)CC(F)(F)F | 2.17 | -0.37 |  |
| O[C@H]1[C@@H](Br)[C@@H]1C(F)(F)F | 2.33 | 0.47 |  |
| FC(F)(F)C[C@H]1O[C@H]1Br | 3.10 | 0.51 |  |
| F.OC(Br)C=C=C(F)F | 3.79 | 2.06 | loss of hydrogen fluoride |
| O=C(Br)/C=C/C(F)(F)F.[H][H] | 3.96 | 0.85 | loss of hydrogen |